Calculated reaction energies (gas phase, no zero-point energy; relative to the pair in contact; products in contact; ±0.6 kcal/mol)

**FC(F)c1ccc[nH]1.[OH3+]**
- F.F/C=C1/C=CC=[NH+]1.O: ΔE -17 kcal/mol
- FC(F)C1=[NH+]CC=C1.O: ΔE -19 kcal/mol


**C=[N+]([O-])[O-].N=CCCl**
- C=[N+]([O-])OCC=N.[Cl-]: ΔE -3 kcal/mol
- C=CNC[N+](=O)[O-].[Cl-]: ΔE -33 kcal/mol
- C=C=N.C[N+](=O)[O-].[Cl-]: ΔE -15 kcal/mol


**Oc1ccc[nH]1.[NH4+]**
- O=C1CC=CN1.[NH4+]: ΔE -17 kcal/mol
- N.OC1=[NH+]CC=C1: ΔE -4 kcal/mol


**C[S-].Sc1ccc[nH]1**
- CS.[S-]c1ccc[nH]1: ΔE -2 kcal/mol
- CS.Sc1ccc[n-]1: ΔE 16 kcal/mol
- CS/C=C\C=C(/[NH-])S: ΔE 28 kcal/mol